Addition: 6 computed examples (electronic energies, gas phase; relative to separate molecules; closed-shell steps only; machine-learned potential)

barrier, reaction energy in kcal/mol
- C=P.N#CCCF → C=PC(=N)CCF: 41.0 ± 0.5, -8.7 ± 0.5
- Br.N#CCCF → FCC/C=N\Br: 77.2 ± 0.4, 17.1 ± 0.5
- Br.N#CCCN → N=C(Br)CCN: 31.5 ± 0.4, -5.8 ± 0.5
- BC.N#CCN → CB/N=C\CN: 3.8 ± 0.4, -39.9 ± 0.4
- CC#N.O → C[C]NO: 82.7 ± 0.3, 74.6 ± 0.3
- C=CCCC#N.c1c[nH]cn1 → N#CCCCCC1C=NC=N1: 48.1 ± 0.8, -9.2 ± 0.8